[1,5] hydrogen shift, calculated (gas phase, no zero-point energy; closed-shell steps only)

reaction energy in kJ/mol
C=C(OC)/C(Br)=C(\C)CC → C=C(CC)/C(Br)=C(\C)OC: +16 ± 3
C=C=C(/N=C(/C)O)C(C)=O → C=C/C(=N\C(C)=O)C(C)=O: -68 ± 3
C=C=CSC(=S)/C(=C\O)NC → C=C=CS/C(S)=C(/C=O)NC: +16 ± 3
C/C=N\C(=O)CC(=O)S → C=C/N=C(\O)CC(=O)S: +35 ± 3
C=C1CN=C=C(Cl)/C1=C(/C)O → C=C1CN=CC(Cl)=C1C(C)=O: -200 ± 3
NCCC1=C(Br)C(N)=CC1 → NC/C=C1\CCC(N)=C1Br: -9 ± 3
C/N=C(C)\C=C/C=N → CN/C(C)=C\C=C=N: +33 ± 2
C/C(=C\[SiH3])N=O → C/C(C=[SiH2])=N\O: +3 ± 9
CO/C(C)=C(/F)C(C)=C(C)C → C=C(OC)/C(F)=C(\C)C(C)C: -5 ± 3
NCC(N)=C=C=S → N/C=C(/N)C#CS: +57 ± 2